Calculated reactions, lowest barriers found (gas phase, no zero-point energy; reactants and products apart; closed-shell steps only)

Reactions of C=C1CON(C)C1(C)CO
→ C=C(CO)/C(C)=N\C.C=O: barrier 2.66 ± 0.09 eV, ΔE -0.19 ± 0.03 eV
→ CN1OC[C@@]2(C)OC[C@@]12C: barrier 2.94 ± 0.03 eV, ΔE 0.03 ± 0.03 eV
→ CN1OC[C@@H]2COC[C@]21C: barrier 3.69 ± 0.03 eV, ΔE 0.35 ± 0.03 eV

Reactions of CC1CSCOC1=O
→ CC(C=O)CSC=O: barrier 2.91 ± 0.02 eV, ΔE 0.48 ± 0.02 eV
→ CC1=C(O)OCSC1: barrier 3.10 ± 0.02 eV, ΔE 0.72 ± 0.02 eV
→ C=C(C)C(=O)OCS: barrier 3.12 ± 0.03 eV, ΔE 0.41 ± 0.02 eV
→ CC1(C)SCOC1=O: barrier 3.92 ± 0.02 eV, ΔE -0.18 ± 0.02 eV

Reactions of CCC(C)/C(N=O)=C(/C)Cl
→ C=C(Cl)/C(=N\O)C(C)CC: barrier 1.00 ± 0.03 eV, ΔE -0.41 ± 0.03 eV
→ CC[C@@H](C)C1=NO[C@]1(C)Cl: barrier 1.31 ± 0.03 eV, ΔE -0.28 ± 0.03 eV
→ CC[C@@H](C)C1=NOC[C@H]1Cl: barrier 2.97 ± 0.03 eV, ΔE -0.99 ± 0.03 eV
→ C=C=C(N=O)C(C)CC.Cl: barrier 3.17 ± 0.03 eV, ΔE 1.36 ± 0.03 eV

Reactions of C/C(Cl)=C/CF.O=CC(O)=C=S
→ C=C(Cl)C(CF)S/C=C(/O)C=O: barrier 0.78 ± 0.04 eV, ΔE -1.12 ± 0.04 eV
→ C=C(Cl)[C@@H](CF)[C@H](O)C(O)=C=S: barrier 1.55 ± 0.04 eV, ΔE -0.16 ± 0.04 eV

Reactions of C=C(C)C/C(C)=C(/C)C(C)O
→ C=C1C[C@@H](C)C[C@@]1(C)[C@H](C)O: barrier 2.99 ± 0.09 eV, ΔE -0.71 ± 0.02 eV
→ C/C(=C(\C)[C@@H](C)O)[C@H]1C[C@@H]1C: barrier 3.40 ± 0.09 eV, ΔE 0.38 ± 0.02 eV

Reactions of C=C(N)N(CN)COCC
→ C=C([NH-])[NH+](CN)COCC: barrier 2.44 ± 0.03 eV, ΔE 1.62 ± 0.03 eV
→ CCOC/N=C(\N)CCN: barrier 2.96 ± 0.03 eV, ΔE -0.53 ± 0.03 eV
→ C=C(N)NCOCC.C=N: barrier 2.97 ± 0.03 eV, ΔE 0.89 ± 0.03 eV
→ [CH-]=C(N)[NH+](CN)COCC: barrier 3.42 ± 0.03 eV, ΔE 3.10 ± 0.03 eV
→ CCOCN1CNCC1N: barrier 4.87 ± 0.03 eV, ΔE -0.06 ± 0.03 eV

Reactions of O=C(Cl)N1C=C2CCON21
→ O=C(Cl)/N=C/C1=NOCC1: barrier 0.20 ± 0.03 eV, ΔE -2.43 ± 0.03 eV
→ O=C(Cl)[N+]1=NC(CC[O-])=C1: barrier 1.34 ± 0.09 eV, ΔE 1.26 ± 0.09 eV

Reactions of FC1=CN=CC1.OCCCCF
→ OC[C@@H](CCF)[C@]1(F)C=NCC1: barrier 2.27 ± 0.04 eV, ΔE -1.13 ± 0.04 eV

Reactions of C=C=C(OC)POCO
→ C=C/C(OC)=P/OCO: barrier 1.61 ± 0.03 eV, ΔE -0.72 ± 0.03 eV
→ C=CC(=P)OC.O=CO: barrier 2.01 ± 0.03 eV, ΔE -0.60 ± 0.03 eV
→ C=C=C(OC)PO.C=O: barrier 2.13 ± 0.03 eV, ΔE 0.65 ± 0.03 eV
→ C=O.CC#CPOCO: barrier 2.29 ± 0.03 eV, ΔE 0.23 ± 0.03 eV
→ C=C=C=POCO.CO: barrier 2.69 ± 0.03 eV, ΔE 0.68 ± 0.03 eV
→ C=C=C(P)OC.O=CO: barrier 2.86 ± 0.03 eV, ΔE 0.36 ± 0.03 eV

Reactions of CCC(C)Cl.S=C1CCCO1
→ CC[C@@](C)(Cl)[C@@]1(S)CCCO1: barrier 3.21 ± 0.03 eV, ΔE -0.37 ± 0.03 eV
→ CC(Cl)CCC(=S)CCCO: barrier 3.51 ± 0.03 eV, ΔE -0.04 ± 0.03 eV
→ CCC(C)(Cl)C(=S)CCCO: barrier 3.68 ± 0.03 eV, ΔE 0.00 ± 0.03 eV

Reactions of C=C/C=N/CP.C=C=C(Br)SC
→ C=C1CC=CN(CP)C1(Br)SC: barrier 0.76 ± 0.04 eV, ΔE -2.26 ± 0.04 eV
→ C=C1N(CP)C=CCC1(Br)SC: barrier 1.06 ± 0.04 eV, ΔE -2.35 ± 0.04 eV
→ C#C[C@@](Br)(SC)[C@@H](C=C)NCP: barrier 1.28 ± 0.04 eV, ΔE -0.52 ± 0.04 eV
→ C=C/C=N/CPC/C=C(/Br)SC: barrier 2.69 ± 0.04 eV, ΔE -1.90 ± 0.04 eV

Reactions of CC(C)(CF)ONC[SiH3]
→ C=N[SiH3].CC(C)(O)CF: barrier 1.79 ± 0.03 eV, ΔE -1.27 ± 0.03 eV
→ CC(C)(O)CF.N=C[SiH3]: barrier 2.44 ± 0.03 eV, ΔE -0.78 ± 0.03 eV
→ CC(C)(CF)O[NH2+]C[SiH2-]: barrier 2.54 ± 0.03 eV, ΔE 1.99 ± 0.03 eV
→ C[SiH2]NOC(C)(C)CF: barrier 3.29 ± 0.03 eV, ΔE -1.10 ± 0.03 eV